Loss of methanethiol, calculated reaction energy (electronic energies, gas phase; products apart; closed-shell steps only; machine-learned potential, ±0.6 kcal/mol)

reaction energy in kcal/mol
- CCCOC(C)(O)SC → CCCOC(C)=O.CS: -3.8
- CSC(N)(/C=C/Br)CO → CS.N=C(/C=C/Br)CO: 16.2
- CS[C@](O)(CO)[C@@H](C)S → CC(S)C(=O)CO.CS: 11.7
- CCCOC(C)(O)SC → C=C(O)OCCC.CS: 22.0
- CSC(O)C=S → CS.O=CC=S: 18.8
- CS[C@](O)(CO)[C@@H](C)S → CC(S)/C(O)=C/O.CS: 19.2
- C/C=C1/CC1SC → C=CC1=CC1.CS: 36.1
- CC[C@H](S)[C@@H](S)SSC → CCC(S)C(=S)S.CS: 18.7
- CC(S)=C=C(O)CS → CC(S)=C=C=O.CS: 12.6